Computed activation energies (electronic energies, gas phase; relative to separate molecules)

Reactant: C=C=C(O)SC=C
Product: OC#CCCC=S
Barrier: 28.6 ± 0.5 kcal/mol

Reactant: C=C=C(O)SC=C
Product: C=C1C[C@H]2S[C@@]12O
Barrier: 31.8 ± 0.5 kcal/mol

Reactant: C=C=C(O)SC=C
Product: C=CSC(=O)C=C
Barrier: 39.0 ± 0.5 kcal/mol

Reactant: C=C=C(O)SC=C
Product: C=C=C=O.CC=S
Barrier: 40.8 ± 0.5 kcal/mol

Reactant: C=C=C(O)SC=C
Product: C=C=C=O.C=CS
Barrier: 50.2 ± 0.5 kcal/mol

* * *

Reactant: CC(F)(C=O)OC(S)=C=CO
Product: C[C@]1(F)O[C@H]1/C(=C\O)C(=O)S
Barrier: 26.9 ± 0.8 kcal/mol

Reactant: CC(F)(C=O)OC(S)=C=CO
Product: C/C(F)=C/O/C(=C\O)C(=O)S
Barrier: 38.3 ± 0.8 kcal/mol

Reactant: CC(F)(C=O)OC(S)=C=CO
Product: CC(F)(C=O)OC(=S)/C=C/O
Barrier: 39.0 ± 0.8 kcal/mol

Reactant: CC(F)(C=O)OC(S)=C=CO
Product: C/C(F)=C\O/C(=C/O)C(=O)S
Barrier: 40.1 ± 0.8 kcal/mol

Reactant: CC(F)(C=O)OC(S)=C=CO
Product: C#CC(=S)OC(C)(F)C=O.O
Barrier: 41.7 ± 0.8 kcal/mol

Reactant: CC(F)(C=O)OC(S)=C=CO
Product: CC(O)(F)C=O.OC=C=C=S
Barrier: 42.1 ± 0.8 kcal/mol

Reactant: CC(F)(C=O)OC(S)=C=CO
Product: C=C(F)C=O.O=C(S)/C=C\O
Barrier: 42.2 ± 0.8 kcal/mol

Reactant: CC(F)(C=O)OC(S)=C=CO
Product: CC(F)(C=O)O/C(S)=C/C=O
Barrier: 46.9 ± 0.8 kcal/mol

* * *

Reactant: C#COC(=N)Cl.O/C(F)=N/CS
Product: N=C(Cl)O/C=C/C(O)(F)/N=C/S
Barrier: 37.6 ± 0.8 kcal/mol

* * *

Reactant: C=C(CO)C(=C)CCC
Product: CCCC1=C(CO)CC1
Barrier: 43.8 ± 0.4 kcal/mol

Reactant: C=C(CO)C(=C)CCC
Product: C=C.C=C(C)C(=C)CO
Barrier: 59.6 ± 0.4 kcal/mol

Reactant: C=C(CO)C(=C)CCC
Product: C=C1COC1(C)CCC
Barrier: 68.9 ± 0.4 kcal/mol

Reactant: C=C(CO)C(=C)CCC
Product: CC(CO)=C1CCCC1
Barrier: 71.5 ± 2.0 kcal/mol

Reactant: C=C(CO)C(=C)CCC
Product: C=C1COCC1CCC
Barrier: 74.0 ± 0.4 kcal/mol